Easiest reactions found, calculated (gas phase, no zero-point energy; reactants and products apart; closed-shell steps only; machine-learned potential)

# F[C@@H]1CCN(S)[C@@H](F)S1
- F.FC1SC=CCN1S: activation energy 57.7 ± 0.6 kcal/mol, reaction energy 9.9 ± 0.6 kcal/mol  (loss of hydrogen fluoride)
- F/C=N\CCC(F)SS: activation energy 70.8 ± 2.1 kcal/mol, reaction energy -5.2 ± 0.6 kcal/mol
- F/C=C/CN(S)C(F)S: activation energy 76.0 ± 0.6 kcal/mol, reaction energy 21.9 ± 0.6 kcal/mol
- C[C@@H]1[C@@H](F)S[C@H](F)N1S: activation energy 109.1 ± 0.7 kcal/mol, reaction energy -4.4 ± 0.6 kcal/mol
- CC[C@@H](F)S[C@H](F)N=S: activation energy 110.1 ± 0.6 kcal/mol, reaction energy 28.2 ± 2.1 kcal/mol

# COC(Cl)(C(C)=O)C(C)C
- C/C(O)=C(/Cl)C(C)C.C=O: activation energy 62.8 ± 0.7 kcal/mol, reaction energy 19.6 ± 0.7 kcal/mol  (loss of formaldehyde)
- C=CC.COC(Cl)C(C)=O: activation energy 100.2 ± 0.7 kcal/mol, reaction energy 26.5 ± 0.7 kcal/mol  (loss of propene)

# CCCC(F)=C=NN
- CCC/C(F)=C/N=N: activation energy 49.8 ± 0.6 kcal/mol, reaction energy -15.0 ± 0.6 kcal/mol  ([1,3] hydrogen shift)
- CCCC#CN=N.F: activation energy 50.1 ± 0.6 kcal/mol, reaction energy 19.1 ± 0.6 kcal/mol  (loss of hydrogen fluoride)
- CCCC(F)C#[N+][NH-]: activation energy 53.1 ± 0.6 kcal/mol, reaction energy 3.7 ± 0.6 kcal/mol  ([1,4] hydrogen shift)
- CCC=C=C=NN.F: activation energy 68.7 ± 0.6 kcal/mol, reaction energy 17.0 ± 0.6 kcal/mol  (loss of hydrogen fluoride)

# C/C(O)=N\C#N.C=C(C)C(=N)S
- C[C@@]1(O)C[C@@](C)(C(=N)S)N=C=N1: activation energy 36.3 ± 0.8 kcal/mol, reaction energy 14.1 ± 0.8 kcal/mol  ([4+2] cycloaddition)
- C=C(CC(=N)/N=C(\C)O)C(=N)S: activation energy 37.1 ± 0.9 kcal/mol, reaction energy -13.6 ± 0.8 kcal/mol  (addition)
- C[C@@]1(C(=N)S)CN=C=N[C@@]1(C)O: activation energy 44.5 ± 0.8 kcal/mol, reaction energy 20.5 ± 0.9 kcal/mol  ([4+2] cycloaddition)
- C=C(O)N(C#N)CC(C)C(=N)S: activation energy 46.9 ± 0.8 kcal/mol, reaction energy 0.9 ± 0.8 kcal/mol  (addition)

# BC1(O)CC(Cl)=C1Br
- [OH+]=C1[BH2-]CC(Cl)=C1Br: activation energy 0.7 ± 0.6 kcal/mol, reaction energy -25.2 ± 0.6 kcal/mol  ([1,2] shift of a group)
- [OH+]=C1[BH2-]C(Br)=C(Cl)C1: activation energy 2.7 ± 0.6 kcal/mol, reaction energy -16.6 ± 0.6 kcal/mol  ([1,2] shift of a group)

# CC(=N)/C=N/O.NC1=NS1
- C/C(=C\[N-]O)NC1(N)N=[S+]1: activation energy 17.3 ± 0.7 kcal/mol, reaction energy 13.9 ± 2.1 kcal/mol  (addition)
- CC(=N)CN(O)N1SC1=N: activation energy 53.1 ± 0.7 kcal/mol, reaction energy 14.4 ± 0.7 kcal/mol  (addition)

# NC=C=C(F)CF
- F.N=CC#CCF: activation energy 33.9 ± 0.5 kcal/mol, reaction energy 10.6 ± 0.5 kcal/mol  (loss of hydrogen fluoride)
- N=C/C=C(\F)CF: activation energy 46.4 ± 0.5 kcal/mol, reaction energy -19.0 ± 0.5 kcal/mol  ([1,3] hydrogen shift)
- NC(F)C#CCF: activation energy 48.6 ± 0.5 kcal/mol, reaction energy -1.8 ± 0.5 kcal/mol  ([1,3] shift of a group)
- N/C=C/C(F)=C/F: activation energy 60.5 ± 0.5 kcal/mol, reaction energy -16.6 ± 0.5 kcal/mol  ([1,3] hydrogen shift)
- F.NC=C=C=CF: activation energy 62.6 ± 0.5 kcal/mol, reaction energy 19.3 ± 0.5 kcal/mol  (loss of hydrogen fluoride)
- C=C(F)C#CN.F: activation energy 65.0 ± 0.6 kcal/mol, reaction energy 10.3 ± 0.5 kcal/mol  (loss of hydrogen fluoride)
- C=C(F)/C(F)=C\N: activation energy 65.8 ± 0.5 kcal/mol, reaction energy -18.1 ± 0.5 kcal/mol  ([1,3] shift of a group)

# CC(=O)N1C=N1
- Cc1ncno1: activation energy 16.8 ± 2.0 kcal/mol, reaction energy -46.9 ± 0.4 kcal/mol  ([1,3] shift of a group)
- C/C(O)=N/C#N: activation energy 21.8 ± 2.0 kcal/mol, reaction energy -62.0 ± 0.4 kcal/mol
- CC(=O)N=C=N: activation energy 28.0 ± 2.1 kcal/mol, reaction energy -58.3 ± 0.4 kcal/mol
- Cc1nnco1: activation energy 28.5 ± 0.4 kcal/mol, reaction energy -52.8 ± 0.4 kcal/mol  ([1,3] shift of a group)
- C#N.CN=C=O: activation energy 28.7 ± 0.4 kcal/mol, reaction energy -48.0 ± 0.4 kcal/mol  (loss of hydrogen cyanide)

# C#CCC1(OC)CC=N1
- C#CC/C(=N\C=C)OC: activation energy 31.7 ± 0.6 kcal/mol, reaction energy -14.1 ± 0.6 kcal/mol  (ring opening)
- C=C=CC1CC(OC)=N1: activation energy 36.6 ± 0.6 kcal/mol, reaction energy -11.9 ± 0.6 kcal/mol  ([3,3] sigmatropic shift)
- C#CCC1=NCC1.C=O: activation energy 49.7 ± 0.7 kcal/mol, reaction energy 13.3 ± 0.6 kcal/mol  (loss of formaldehyde)
- C#C/C=C1\CC=N1.CO: activation energy 69.8 ± 0.6 kcal/mol, reaction energy 19.0 ± 0.6 kcal/mol  (loss of methanol)
- CO[C@@]12C=C=C[C@@H](C1)N2: activation energy 70.8 ± 0.6 kcal/mol, reaction energy 27.2 ± 0.7 kcal/mol

# C=C1O[C@@H]2NCO[C@@]1(C)CO2
- CC(=O)C1(C)COC=NCO1: activation energy 43.9 ± 0.8 kcal/mol, reaction energy -4.0 ± 0.8 kcal/mol
- C[C@]12CO[C@H](CC1=O)NCO2: activation energy 49.4 ± 0.8 kcal/mol, reaction energy -12.7 ± 0.8 kcal/mol  ([1,3] shift of a group)
- C=C(O)C1(C)COC=NCO1: activation energy 49.9 ± 0.8 kcal/mol, reaction energy 6.8 ± 0.8 kcal/mol
- C=C1OC=NCOC1(C)CO: activation energy 54.5 ± 0.8 kcal/mol, reaction energy 10.7 ± 0.8 kcal/mol
- C=N[C@@H]1OC[C@](C)(O)C(=C)O1: activation energy 59.6 ± 0.8 kcal/mol, reaction energy 9.0 ± 0.8 kcal/mol
- CC1=C(C)OC(NC=O)OC1: activation energy 60.2 ± 0.8 kcal/mol, reaction energy -20.1 ± 0.8 kcal/mol
- C=C1OC(NCO)OC=C1C: activation energy 65.9 ± 0.8 kcal/mol, reaction energy -2.1 ± 0.8 kcal/mol

# CC1(C)CC[C@@](C)(O)[C@H]1CP
- CC1=CCC(C)(C)C1CP.O: activation energy 66.6 ± 0.8 kcal/mol, reaction energy 12.6 ± 0.8 kcal/mol  (loss of water)
- CCC(C)(C)C(CP)C(C)=O: activation energy 81.0 ± 0.8 kcal/mol, reaction energy 4.7 ± 0.8 kcal/mol
- CC(=O)CCC(C)(C)CCP: activation energy 81.3 ± 0.8 kcal/mol, reaction energy 3.4 ± 0.8 kcal/mol
- C=C(C)[C@H](CP)[C@](C)(O)CC: activation energy 109.2 ± 0.8 kcal/mol, reaction energy 20.6 ± 0.8 kcal/mol
- C=C(O)C(CP)C(C)(C)CC: activation energy 110.0 ± 0.8 kcal/mol, reaction energy 17.0 ± 0.8 kcal/mol

# CC(=[N+]=[N-])S(C)(=O)=O
- C[C]S(C)(=O)=O.N#N: activation energy 28.1 ± 0.6 kcal/mol, reaction energy 24.3 ± 2.1 kcal/mol  (dissociation)
- CC1(N=N)CS1(=O)=O: activation energy 58.8 ± 0.6 kcal/mol, reaction energy 31.4 ± 0.6 kcal/mol
- C=C(N=N)S(C)(=O)=O: activation energy 59.4 ± 0.6 kcal/mol, reaction energy 13.1 ± 0.6 kcal/mol  ([1,4] hydrogen shift)
- C=S(=O)(O)C(C)=[N+]=[N-]: activation energy 64.7 ± 0.6 kcal/mol, reaction energy 47.3 ± 0.6 kcal/mol  ([1,3] hydrogen shift)
- CN=[N+]=C(C)S(=O)[O-]: activation energy 70.6 ± 0.7 kcal/mol, reaction energy 34.6 ± 0.6 kcal/mol  ([1,4] shift of a group)